Easiest reactions found, calculated (electronic energies, gas phase; reactants and products apart; from a machine-learned potential)

Start: C=[O+][O-].N#CC(N)=O
- NC(=O)C1=NCOO1: Ea = -7 ± 1 kcal/mol   reaction energy -59 ± 1 kcal/mol  ([3+2] cycloaddition)
- N#CC1(N)OCOO1: Ea = -3 ± 1 kcal/mol   reaction energy -39 ± 1 kcal/mol  ([3+2] cycloaddition)
- N=C=O.[C-]#[N+]COO: Ea = 3 ± 1 kcal/mol   reaction energy -22 ± 1 kcal/mol
- N=C([O-])C#[N+]COO: Ea = 3 ± 1 kcal/mol   reaction energy -5 ± 1 kcal/mol  (addition)
- NC(=O)C1=NOOC1: Ea = 8 ± 1 kcal/mol   reaction energy -38 ± 1 kcal/mol  ([3+2] cycloaddition)


Start: C#N.C=[O+][O-]
- C1=NCOO1: Ea = -2 ± 1 kcal/mol   reaction energy -56 ± 1 kcal/mol  ([3+2] cycloaddition)
- N#CCOO: Ea = 7 ± 1 kcal/mol   reaction energy -53 ± 1 kcal/mol  (addition)
- C1=NOOC1: Ea = 14 ± 1 kcal/mol   reaction energy -31 ± 1 kcal/mol  ([3+2] cycloaddition)
- C=O.N=C=O: Ea = 36 ± 2 kcal/mol   reaction energy -111 ± 1 kcal/mol


Start: C=[O+][O-].N#COC(F)(F)F
- FC(F)(F)OC1=NCOO1: Ea = -5 ± 1 kcal/mol   reaction energy -69 ± 1 kcal/mol  ([3+2] cycloaddition)
- FC(F)(F)OC1=NOOC1: Ea = 15 ± 1 kcal/mol   reaction energy -41 ± 1 kcal/mol  ([3+2] cycloaddition)
- C=O.[O-][N+]#COC(F)(F)F: Ea = 25 ± 1 kcal/mol   reaction energy -33 ± 1 kcal/mol  (substitution at oxygen)


Start: C=[O+][O-].CC(C)C#N
- CC(C)C1=NCOO1: Ea = -3 ± 1 kcal/mol   reaction energy -56 ± 1 kcal/mol  ([3+2] cycloaddition)
- C=O.CC(C)C#[N+][O-]: Ea = 23 ± 1 kcal/mol   reaction energy -39 ± 1 kcal/mol  (substitution at oxygen)
- CC(C)C1=[N+](O[O-])C1: Ea = 85 ± 1 kcal/mol   reaction energy 62 ± 1 kcal/mol